Calculated reactions, lowest barriers found (gas phase, electronic energies; products apart; ±0.3 kcal/mol)

Reactions of C[C@H]1C[C@@H]2C=C2O1

| product | barrier (kcal/mol) | reaction energy (kcal/mol) |
|---|---|---|
| CC1CC=C[C]O1 | 13.4 | -17.4 |
| C=CC.O=C1C=C1 | 25.0 | -5.8 |
| CC1=[O+][C-]2CC2C1 | 50.2 | 12.0 |
| C=C1C=CC(C)O1 | 54.4 | -64.9 |